Addition, calculated (gas phase, no zero-point energy; relative to separate molecules; closed-shell steps only; from a machine-learned potential, ±0.8 kcal/mol)

(reaction energy, barrier; kcal/mol)
BrC1=CCCO1.C/N=C/OCl>>C=N[C@@H](OCl)[C@H]1CCO[C@@H]1Br  -24  37
BrC1=CCCO1.C/N=C/OCl>>C=N[C@@H](OCl)[C@]1(Br)CCCO1  -23  40
CC1CC=C1F.OC/N=C(\F)Br>>C[C@@H]1C=C[C@@]1(F)N(CO)[C@H](F)Br  -21  46
CSC(=O)Cc1cccs1.c1ccoc1>>CSC(=O)/C=C1\SC=C[C@@H]1[C@H]1CC=CO1  4  47
C#N.CSC(=O)Cc1ccncc1>>CSC(=O)CC1=CCN=CC1C#N  5  52
CC(=C=O)SS.C[C@@H]1[C@H](C)[C@@H]1Cl>>C[C@@H]1[C@H](C)[C@@]1(Cl)C(=O)[C@@H](C)SS  -32  63